Computed reactions and their energies (electronic energies, gas phase; relative to separate molecules; machine-learned potential, ±0.8 kcal/mol)

COc1ccc(C#N)cc1.Cl
1. COc1ccc(C(=N)Cl)cc1; ΔE = -4.5 kcal/mol  (addition)
2. COC1=C[C@@H](Cl)[C@H](C#N)C=C1; ΔE = 18.1 kcal/mol  (addition)
3. COC1=CCC(Cl)(C#N)C=C1; ΔE = 21.7 kcal/mol  (addition)